Isomers by computed energy, kcal/mol (gas phase, electronic energies; best shapes found; machine-learned potential, ±0.6 kcal/mol)

isomer,energy
[BH3-]N(C#[O+])C[Si](C)(C)C,0.0
[BH3-]/[N+](C=O)=C\[Si](C)(C)C,2.0
[BH3-][N+]1=C(O)C1[Si](C)(C)C,32.8

isomer,energy
C[C@H]1C=N[C@@H]2S[C@H]12,0.0
C/C=C/N=C\C=S,19.1
CC/C=N\C=C=S,24.7